Calculated barriers (electronic energies, gas phase; closed-shell steps only; ±3 kJ/mol)

C=C1C=C(N)OC([NH:1]O)=[N:2]1 → C=C1C=C(N)O/C(=[N:1]\O)[NH:2]1 ([1,3] hydrogen shift): broken N1-H3; formed N2-H3; Ea = 208 kJ/mol

C=C1C=[C:1]([NH2:2])[O:3]C(NO)=N1 → C=C(C=[C:1]=[NH:2])/N=C(/NO)[OH:3] (rearrangement): broken C1-O3, N2-H4; formed O3-H4; Ea = 231 kJ/mol

C=[C:1]1C=C(N)[O:2][C:3](NO)=[N:4]1 → C=[C:1]=CC(N)=[O:2].ON[C:3]#[N:4] (retro-[4+2] cycloaddition): broken C1-N4, O2-C3; Ea = 245 kJ/mol

C=C1C=C(N)[O:1][C:2]([NH:3]O)=N1 → C=C(/C=C(/N)[OH:1])N=[C:2]=[N:3]O (rearrangement): broken O1-C2, N3-H4; formed O1-H4; Ea = 249 kJ/mol

C/N=C1\CC[NH:3]C([CH:2]=[CH2:1])O1 → C/N=C1\CC[N:3]2C(O1)[CH2:2][CH2:1]2 (rearrangement): broken N3-H4; formed C1-N3, C2-H4; Ea = 347 kJ/mol

C/N=C1\CC[NH:4][CH:3]([CH:2]=[CH2:1])O1 → C/N=C1\CC[N:4]=[C:3]([CH2:2][CH3:1])O1 (rearrangement): broken C3-H5, N4-H6; formed C1-H6, C2-H5; Ea = 357 kJ/mol

C=CC(OC/C=C\CO)[CH:1]1C[CH2:3][CH2:2]1 → C=CC(OC/C=C\CO)[CH2:1]C[CH:3]=[CH2:2] (rearrangement): broken C1-C2, C3-H4; formed C1-H4; Ea = 339 kJ/mol